Easiest reactions found, calculated (electronic energies, gas phase; products apart; ±0.6 kcal/mol)

Reactions of CC[C@]1(Cl)C=N[C@H]1N
  CC/C(Cl)=C/N=C/N   barrier 27.7 kcal/mol, ΔE -15.5 kcal/mol  (ring opening)
  CC/C(Cl)=C\N=C/N   barrier 37.7 kcal/mol, ΔE -13.9 kcal/mol  (ring opening)
  C#N.CC/C(Cl)=C/N   barrier 53.4 kcal/mol, ΔE -1.6 kcal/mol  (retro-[2+2] cycloaddition)
  C=C.NC1NC=C1Cl   barrier 64.6 kcal/mol, ΔE 37.6 kcal/mol  (loss of ethylene)
  CCC(Cl)(C=N)C=N   barrier 68.5 kcal/mol, ΔE -8.1 kcal/mol
  [C-]#[N+][C@@H](N)[C@H](Cl)CC   barrier 75.2 kcal/mol, ΔE -4.7 kcal/mol